Computed reactions, easiest found (electronic energies, gas phase; relative to separate molecules; machine-learned potential, ±4 kJ/mol)

{"reactant": "C=C(O)C=C=N.FC1=NCC=C1", "reactions_kj_mol": [{"product": "N=C=CC(=O)CC1CN=C(F)C1", "barrier": 92, "reaction_energy": -142, "type": "addition"}, {"product": "N=C1C=C(O)C[C@@H]2C(F)=NC[C@H]12", "barrier": 93, "reaction_energy": -218, "type": "[4+2] cycloaddition"}, {"product": "N=C1C=C(O)C[C@@H]2CN=C(F)[C@H]12", "barrier": 107, "reaction_energy": -216, "type": "[4+2] cycloaddition"}, {"product": "C[C@@](O)(C=C=N)[C@]1(F)C=CC=N1", "barrier": 125, "reaction_energy": -57, "type": "addition"}]}